Calculated reactions, lowest barriers found (electronic energies, gas phase; products apart; ±3 kJ/mol)

Start: C=C(S)[C@@H](C)[C@@H](N)C#N

| product | reaction energy (kJ/mol) | barrier (kJ/mol) | kind |
|---|---|---|---|
| CC(=S)[C@@H](C)[C@@H](N)C#N | -19 | 214 |  |
| C/C=C(/S)CN=C=CN | 145 | 223 | [3,3] sigmatropic shift |
| C[C@@H]1C(=S)CC(=N)[C@@H]1N | -22 | 246 |  |
| C=C(S)/C(C)=C/C#N.N | 41 | 279 | loss of ammonia |
| C=C=S.CCC(N)C#N | 102 | 342 |  |